Easiest reactions found, calculated (electronic energies, gas phase; products apart; machine-learned potential, ±0.5 kcal/mol)

N#C/C=C(/N)C=O

| product | barrier (kcal/mol) | reaction energy (kcal/mol) |
|---|---|---|
| N#C[C@H]1C(=N)[C@@H]1O | 49.9 | +40.7 |
| N#C/C=C1/NC1O | 60.0 | +37.7 |
| N#CCC(=N)C=O | 72.2 | +5.2 |
| N#C/C=C\N.[C-]#[O+] | 86.2 | +1.7 |
| N=C1C=C(N)C1=O | 93.5 | +15.9 |